Loss of carbon monoxide, calculated (electronic energies, gas phase; closed-shell steps only)

(barrier; kcal/mol)
O=C1OCCCC1O | O=CCCCO.[C-]#[O+] | 56.1 ± 0.3
CPCC(C)(C)C(=S)C=O | CPCC(C)(C)[C]S.[C-]#[O+] | 60.0 ± 0.7
O=C=C=C([SiH3])C(=O)S | O=C(S)C#C[SiH3].[C-]#[O+] | 39.5 ± 0.6
CC[C@H](C(C)C)[C@@H](F)C(=O)O | CC[C@H](C(C)C)[C@H](O)F.[C-]#[O+] | 110.3 ± 0.8